Retro-[4+2] cycloaddition, calculated (gas phase, electronic energies; products apart; closed-shell steps only; machine-learned potential)

(barrier, reaction energy; kJ/mol)
- C1=NOCCC=1CC1NO1 → C=C(C#N)CC1NO1.C=O: 15 ± 3, -229 ± 3
- FC1NC(CCl)=C=CO1 → C#CC(=N)CCl.O=CF: 86 ± 3, -30 ± 3
- CC1OC(Cl)=NC(=O)S1 → CC=S.O=C=NC(=O)Cl: 101 ± 3, 49 ± 3
- OC1CC(Cl)=CON1 → C=C(Cl)C=O.N=CO: 107 ± 2, -85 ± 2
- CC1=C=CN=CO1 → C#CC(C)=O.C#N: 116 ± 2, -31 ± 2
- OC1=CC(S)OCO1 → C=O.O=C(O)/C=C/S: 127 ± 2, 6 ± 2
- CC1=C(Br)OCNC1 → C=C(C)C(=O)Br.C=N: 130 ± 2, 56 ± 2
- CCN1OCCN=C1C → C=N/C(C)=N/CC.C=O: 142 ± 3, 8 ± 3
- [SiH3]C1=C=CCCC1Cl → C=CC#C[SiH3].C=CCl: 182 ± 2, 46 ± 2
- C1=CCC2(CC2)OC=1 → C#CC=C.O=C1CC1: 188 ± 1, 53 ± 1
- C1=CCC2(CC2)OC=1 → C#CC=O.C=C1CC1: 192 ± 1, 69 ± 1
- N=C1SCCN=C1F → C=NC(F)=C=N.C=S: 303 ± 2, 293 ± 2